Computed reactions and their energies (gas phase, electronic energies; reactants and products apart; closed-shell steps only; machine-learned potential, ±0.6 kcal/mol)

reaction, reaction energy (kcal/mol)
COC(O)N=N.N=COCC=O>>CO[C@@H](N=N)O[C@@H](O)COC=N,-11.0
COC(O)N=N.N=COCC=O>>CO/C(O)=N\NC(O)COC=N,-25.1
COC(O)N=N.N=COCC=O>>CO/C(O)=N/NC(O)COC=N,-34.9
COC(O)N=N.N=COCC=O>>CO/C(O)=N\NC(N)OCC=O,-20.5
C=C(CN)C/N=C(/C)F>>C=C1CNC(C)(F)NC1,-12.5
C=C(CN)C/N=C(/C)F>>C/C(F)=N/[C@@H]1C[C@H]1CN,+5.0
C=C(CN)C/N=C(/C)F>>C=C(CN)CNC(=C)F,+9.5
C=C(CN)C/N=C(/C)F>>CC1(F)C/C(=C/N)CN1,-13.0
C=C(CN)C/N=C(/C)F>>C=CCN.C=NC(=C)F,+34.8
C=C([SiH3])NC(C)(N)O>>CC(=N)[SiH3].CC(N)=O,-0.9
C=C([SiH3])NC(C)(N)O>>C=C([SiH3])NC(C)=O.N,-5.9
C=C([SiH3])NC(C)(N)O>>C=C(N)[SiH3].CC(N)=O,-0.2
C=C([SiH3])NC(C)(N)O>>C=C([SiH3])NC(C)=N.O,+4.8
C=C([SiH3])NC(C)(N)O>>CC(=N)O.CC(=N)[SiH3],+9.7
C=C([SiH3])NC(C)(N)O>>C=C([SiH3])/N=C(\C)N.O,+8.7
C/C(N)=C(/OO)C(C)C>>CC(=N)C(=O)C(C)C.O,-62.3
C[SiH](C)CC(F)S>>C=CS.C[SiH](C)F,-20.8
C[SiH](C)CC(F)S>>C[SiH](C)CC=S.F,+9.5
C[SiH](C)CC(F)S>>C[SiH](C)/C=C/S.F,+11.7
C[SiH](C)CC(F)S>>C=CF.C[SiH](C)S,+7.3
C[SiH](C)CC(F)S>>C[SiH](C)/C=C/F.S,+19.9
C[SiH](C)CC(F)S>>CC(F)S[SiH](C)C,-17.1
C[SiH](C)CC(F)S>>C[SiH](C)C.FC=S,+19.1
CSC1=COC1>>C=C(C=O)SC,-28.7
CSC1=COC1>>C#CSC.C=O,+19.8
CSC1=COC1>>CSC1C=[O+][CH-]1,+48.1
CC(=O)CCC(=N)O>>CC(=O)CCC(N)=O,-13.2
CC(=O)CCC(=N)O>>CC1=CCC(N)(O)O1,+7.1
CC(=O)CCC(=N)O>>CC1(O)CCC(=N)O1,-1.3
CC(=O)CCC(=N)O>>CC1(O)CCC(O)=N1,-4.6
CC(=O)CCC(=N)O>>CC1(O)CC=C(O)N1,+10.3
CC(=O)CCC(=N)O>>CC(=O)CCC#N.O,+8.9
CC(=O)CCC(=N)O>>C/C(O)=C/CC(=N)O,+9.1
CC(=O)CCC(=N)O>>CCC(C)=O.N=C=O,+4.7
CC(=O)CCC(=N)O>>CCC(=N)OC(C)=O,-1.0
CC(=O)CCC(=N)O>>CC(=O)CC=C=N.O,+36.8
C[C@@H]1O[C@H]2BO[C@]1(C)C2>>C=C1C[C@H](BO)O[C@H]1C,+1.4
C[C@@H]1O[C@H]2BO[C@]1(C)C2>>BO[C@]1(C)C=CO[C@H]1C,+15.7
C[C@@H]1O[C@H]2BO[C@]1(C)C2>>C=C[C@@]1(C)C[C@@H](O)BO1,+7.2
C[C@@H]1O[C@H]2BO[C@]1(C)C2>>CC1=C(C)OC(BO)C1,-5.8
CO[C@@H](N)C(C)(C)[C@@H](C)O>>CC(O)C(C)(C)C=N.CO,+16.6
CO[C@@H](N)C(C)(C)[C@@H](C)O>>C=CC(C)(C)C(N)OC.O,+16.7
CO[C@@H](N)C(C)(C)[C@@H](C)O>>[CH2-][OH+][C@@H](N)C(C)(C)[C@@H](C)O,+80.8
CO[C@@H](N)C(C)(C)[C@@H](C)O>>CC=O.COC(N)C(C)C,+16.0
CO[C@@H](N)C(C)(C)[C@@H](C)O>>C.COC(N)C(C)(C)C=O,+12.3
N=C(O)Cc1ccc(F)cc1>>NC(=O)Cc1ccc(F)cc1,-10.9
N=C(O)Cc1ccc(F)cc1>>N#CCc1ccc(F)cc1.O,+10.8
N=C(O)Cc1ccc(F)cc1>>Cc1ccc(F)cc1.N#CO,+29.7
N=C(O)Cc1ccc(F)cc1>>O=C1CC2=CCC(F)(C=C2)N1,+45.4
CC1(N)C(=O)CN1C(=N)N>>CC(=N)C(=O)CN=C(N)N,-8.0
CC1(N)C(=O)CN1C(=N)N>>C=C(N)C(=O)CN=C(N)N,-7.6
CC1(N)C(=O)CN1C(=N)N>>CC1(N)C(=O)C[NH+]1C(=N)[NH-],+29.2
CC1(N)C(=O)CN1C(=N)N>>CC1(N)NCC1=O.N#CN,+26.1
CC1(N)C(=O)CN1C(=N)N>>C[C@@]1(N)N2C[C@@]1(O)N=C2N,+23.9
OC(O)(/C=C/Cl)C[SiH3]>>C=C(O)/C=C/Cl.O[SiH3],-5.4
OC(O)(/C=C/Cl)C[SiH3]>>O.O=C(/C=C/Cl)C[SiH3],+5.8
OC(O)(/C=C/Cl)C[SiH3]>>O.OC(=C\[SiH3])/C=C/Cl,+11.8
OC(O)(/C=C/Cl)C[SiH3]>>C=[SiH2].OC(O)=CCCl,+40.1
OC(O)(/C=C/Cl)C[SiH3]>>O[C@@]1(C[SiH3])O[C@H]1CCl,+11.9
OC(O)(/C=C/Cl)C[SiH3]>>C=CCl.O=C(O)C[SiH3],-1.8